Calculated relative energies of isomers, kJ/mol (gas phase, no zero-point energy; best shapes found; ±3 kJ/mol)

CCC1CCCNCC1  0
C=NCCCC(C)CC  45
C=NCCC(CC)CC  49
C=CCNCCCCC  70

C/C=C(\C)C1=CCC(=S)C1=O  0
C/C=C(/C)C1=CCC(=S)C1=O  7
C=C/C(C)=C1\CCC(=S)C1=O  19
C=C[C@]1(C)[C@@H]2C(=O)C(=S)C[C@@H]21  62
C/C=C(/C)[C@@]12C[C@@H]1C(=S)C2=O  127

C=C(C=C=N)/C(CCO)=P/O  0
C=C(C=C=N)C1(PO)CCO1  49
C=C([C@@H]1C=N1)[C@@]1(PO)CCO1  148

N#CC1=CC=CC1  0
N#CC1=CCC=C1  6
C=C1C=CC1C#N  135
N#C[C@@]12C=C[C@@H]1C2  203